Calculated reactions, lowest barriers found (electronic energies, gas phase; relative to separate molecules; products apart, ions in contact; closed-shell steps only; from a machine-learned potential)

reaction, barrier, reaction energy (eV)
C=CC(=C)C.Nc1ccc(CS)cc1 -> CC1=CC[C@@]2(CS)C=CC(N)=C[C@H]2C1 | 1.71 ± 0.05 | -0.39 ± 0.04
C=CC(=C)OC.C[Si](C)(C)CS -> C=C(CCSC[Si](C)(C)C)OC | 2.23 ± 0.04 | -0.95 ± 0.04
C=CC(=C)OC.CC(=O)CS -> COC1=CCOC(C)(CS)C1 | 1.26 ± 0.03 | -0.89 ± 0.03
C=CC(=C)OC.CC(=O)CS -> C=CC(C)(OC)OC(=C)CS | 1.80 ± 0.03 | -0.12 ± 0.03
C=CC(=C)OC.CC(=O)CS -> C=C(CS)OC(C)C(=C)OC | 1.87 ± 0.03 | -0.19 ± 0.03
C=CC(=C)OC.CC(=O)CS -> C=C(CCOC(=C)CS)OC | 2.00 ± 0.03 | 0.07 ± 0.03
C=CC(=C)OC.CC(=O)CS -> CO/C(C)=C/CCC(=O)CS | 2.26 ± 0.09 | -0.94 ± 0.03
CS(=O)CN=[N+]=[N-].NN -> C#N.CSO.N#N.NN | 1.31 ± 0.09 | -2.12 ± 0.03
CCC1C(N)=C1CBr -> C=C1C(=[NH2+])C1CC.[Br-] | 0.85 ± 0.02 | 0.40 ± 0.02
CCC1C(N)=C1CBr -> Br.C=C1C(N)=C1CC | 1.26 ± 0.03 | 0.81 ± 0.02
CCC1C(N)=C1CBr -> CC/C=C(/C=N)CBr | 3.32 ± 0.03 | -1.44 ± 0.02
CCC1C(N)=C1CBr -> CCCC(=C=N)CBr | 3.34 ± 0.02 | -1.00 ± 0.02
CC1SC(=N)CC1=N -> C=CC(=N)CC(N)=S | 2.78 ± 0.02 | 0.22 ± 0.02
CC1SC(=N)CC1=N -> C=C(N)C(C)SC#N | 3.37 ± 0.03 | 0.42 ± 0.02
CC1SC(=N)CC1=N -> CC(=S)C(=N)CC=N | 3.43 ± 0.02 | 0.87 ± 0.03
CC1SC(=N)CC1=N -> CC(=N)SC(C)C#N | 4.21 ± 0.02 | 0.11 ± 0.02
CC1SC(=N)CC1=N -> CCSC(=N)CC#N | 4.21 ± 0.03 | 0.20 ± 0.02
CC1SC(=N)CC1=N -> CC(=N)C(C)SC#N | 4.24 ± 0.02 | 0.30 ± 0.02